Easiest reactions found, calculated (gas phase, electronic energies; products apart)

{
  "reactant": "C/C=C/C[C@H](COC)[C@@H](O)P",
  "reactions_kcal_mol": [
    {
      "product": "C/C=C/CC(C=P)COC.O",
      "reaction_energy": 12.3,
      "barrier": 51.2,
      "error": 0.8,
      "type": "loss of water"
    },
    {
      "product": "CC[C@H]1C[C@H](COC)[C@@H](O)P1",
      "reaction_energy": -19.1,
      "barrier": 77.1,
      "error": 0.9
    },
    {
      "product": "C/C=C/CC(C=O)COC.P",
      "reaction_energy": 15.4,
      "barrier": 78.5,
      "error": 0.8
    },
    {
      "product": "C/C=C/C[C@H](C)[C@@H](O)P.C=O",
      "reaction_energy": 12.9,
      "barrier": 91.6,
      "error": 2.1,
      "type": "loss of formaldehyde"
    },
    {
      "product": "C/C=C/CCCOC.O=CP",
      "reaction_energy": 18.3,
      "barrier": 94.5,
      "error": 0.8
    }
  ]
}